Calculated reactions, lowest barriers found (gas phase, no zero-point energy; relative to separate molecules; products apart, ions in contact; closed-shell steps only)

Reactant: NC1OC(=C=C=O)C1=O
Product: N=CC(=O)C(O)=C=C=O
Barrier: 96 ± 3 kJ/mol
Reaction energy: -33 ± 3 kJ/mol


Reactant: CC(=S)CC(C)S
Product: C[C@H]1C[C@](C)(S)S1
Barrier: 164 ± 2 kJ/mol
Reaction energy: 1 ± 2 kJ/mol

Reactant: CC(=S)CC(C)S
Product: C=C(C)S.CC=S
Barrier: 168 ± 2 kJ/mol
Reaction energy: 111 ± 2 kJ/mol

Reactant: CC(=S)CC(C)S
Product: C=C(C)S.C=CS
Barrier: 213 ± 2 kJ/mol
Reaction energy: 122 ± 2 kJ/mol

Reactant: CC(=S)CC(C)S
Product: C/C(S)=C/C(C)S
Barrier: 269 ± 2 kJ/mol
Reaction energy: 8 ± 2 kJ/mol

Reactant: CC(=S)CC(C)S
Product: C=CCC(C)=S.S
Barrier: 306 ± 2 kJ/mol
Reaction energy: 96 ± 2 kJ/mol

Reactant: CC(=S)CC(C)S
Product: C[C@@]1(S)C[C@@H](S)C1
Barrier: 315 ± 2 kJ/mol
Reaction energy: 31 ± 2 kJ/mol

Reactant: CC(=S)CC(C)S
Product: CC(C)=S.CC=S
Barrier: 329 ± 2 kJ/mol
Reaction energy: 92 ± 2 kJ/mol

Reactant: CC(=S)CC(C)S
Product: C.CC(=S)CC=S
Barrier: 379 ± 9 kJ/mol
Reaction energy: 89 ± 2 kJ/mol


Reactant: B/C(C)=C(\O)PN
Product: CC1[BH2-][NH2+]PC1=O
Barrier: 171 ± 2 kJ/mol
Reaction energy: -95 ± 2 kJ/mol

Reactant: B/C(C)=C(\O)PN
Product: BC(C)/C(O)=P/N
Barrier: 222 ± 2 kJ/mol
Reaction energy: 8 ± 2 kJ/mol

Reactant: B/C(C)=C(\O)PN
Product: [BH2-]=C(C)/C([OH2+])=P\N
Barrier: 265 ± 2 kJ/mol
Reaction energy: 215 ± 2 kJ/mol

Reactant: B/C(C)=C(\O)PN
Product: BC(C)=C=O.NP
Barrier: 287 ± 2 kJ/mol
Reaction energy: 46 ± 2 kJ/mol

Reactant: B/C(C)=C(\O)PN
Product: B/C(C)=C\O.N=P
Barrier: 373 ± 2 kJ/mol
Reaction energy: 136 ± 2 kJ/mol


Reactant: CCC#COBr.CCSBCCl
Product: CCC(=C=O)[BH-](CCl)[S+](Br)CC
Barrier: 2 ± 4 kJ/mol
Reaction energy: -292 ± 4 kJ/mol

Reactant: CCC#COBr.CCSBCCl
Product: CC/C=C(\OBr)B(CCl)SCC
Barrier: 43 ± 4 kJ/mol
Reaction energy: -241 ± 4 kJ/mol


Reactant: C[C@H]1[C@H]2CN1N2.S=CC1=CS1
Product: C[C@H]1[C@H]2C[N+]1=N2.[S-]/C=C1\CS1
Barrier: 109 ± 9 kJ/mol
Reaction energy: 25 ± 9 kJ/mol

Reactant: C[C@H]1[C@H]2CN1N2.S=CC1=CS1
Product: C[C@@H]1N2C[C@@]1([C@H]1S/C1=C/S)N2
Barrier: 138 ± 3 kJ/mol
Reaction energy: -209 ± 3 kJ/mol


Reactant: CC[C@H](S)[C@@](N)(NP)OC
Product: CCC(S)/C(N)=N/P.CO
Barrier: 178 ± 3 kJ/mol
Reaction energy: 35 ± 3 kJ/mol

Reactant: CC[C@H](S)[C@@](N)(NP)OC
Product: CCC(S)C(=N)NP.CO
Barrier: 193 ± 3 kJ/mol
Reaction energy: 28 ± 3 kJ/mol

Reactant: CC[C@H](S)[C@@](N)(NP)OC
Product: CCC(S)C(=N)OC.NP
Barrier: 217 ± 3 kJ/mol
Reaction energy: 29 ± 3 kJ/mol

Reactant: CC[C@H](S)[C@@](N)(NP)OC
Product: CC/C(S)=C(/N)OC.NP
Barrier: 228 ± 3 kJ/mol
Reaction energy: 74 ± 3 kJ/mol

Reactant: CC[C@H](S)[C@@](N)(NP)OC
Product: CCC(S)/C(=N\P)OC.N
Barrier: 245 ± 3 kJ/mol
Reaction energy: 22 ± 3 kJ/mol

Reactant: CC[C@H](S)[C@@](N)(NP)OC
Product: CCC(S)C(=O)NP.CN
Barrier: 300 ± 3 kJ/mol
Reaction energy: -33 ± 3 kJ/mol


Reactant: C/C=C(\F)C1(CS)CCN1
Product: C=S.CC/C(F)=C1\CCN1
Barrier: 182 ± 3 kJ/mol
Reaction energy: 125 ± 3 kJ/mol

Reactant: C/C=C(\F)C1(CS)CCN1
Product: C/C=C(\F)C(=N)CS.C=C
Barrier: 223 ± 9 kJ/mol
Reaction energy: 45 ± 3 kJ/mol

Reactant: C/C=C(\F)C1(CS)CCN1
Product: C/C=C(\F)C1(S)CCNC1
Barrier: 300 ± 3 kJ/mol
Reaction energy: -67 ± 3 kJ/mol


Reactant: BNC(C)(C)N(C)N
Product: BNC(C)(C)N=C.N
Barrier: 283 ± 9 kJ/mol
Reaction energy: -43 ± 2 kJ/mol


Reactant: COC(=O)C#CCBr
Product: C=C=C(Br)C(=O)OC
Barrier: 229 ± 9 kJ/mol
Reaction energy: -9 ± 2 kJ/mol

Reactant: COC(=O)C#CCBr
Product: C=O.O=C=C=CCBr
Barrier: 238 ± 2 kJ/mol
Reaction energy: 129 ± 2 kJ/mol

Reactant: COC(=O)C#CCBr
Product: COC(O)=C=C=CBr
Barrier: 257 ± 2 kJ/mol
Reaction energy: 119 ± 2 kJ/mol

Reactant: COC(=O)C#CCBr
Product: CO.O=C=C=C=CBr
Barrier: 311 ± 3 kJ/mol
Reaction energy: 185 ± 2 kJ/mol

Reactant: COC(=O)C#CCBr
Product: COC1=C=C(Br)CO1
Barrier: 323 ± 3 kJ/mol
Reaction energy: 148 ± 2 kJ/mol


Reactant: FC[C@]1(Cl)C[C@@H]1Cl
Product: C=C(CF)C(Cl)Cl
Barrier: 215 ± 9 kJ/mol
Reaction energy: -26 ± 2 kJ/mol

Reactant: FC[C@]1(Cl)C[C@@H]1Cl
Product: C=CC(Cl)(Cl)CF
Barrier: 223 ± 9 kJ/mol
Reaction energy: -24 ± 2 kJ/mol

Reactant: FC[C@]1(Cl)C[C@@H]1Cl
Product: FCC(Cl)/C=C/Cl
Barrier: 282 ± 2 kJ/mol
Reaction energy: -33 ± 2 kJ/mol

Reactant: FC[C@]1(Cl)C[C@@H]1Cl
Product: CC(Cl)/C(Cl)=C/F
Barrier: 283 ± 9 kJ/mol
Reaction energy: -39 ± 2 kJ/mol

Reactant: FC[C@]1(Cl)C[C@@H]1Cl
Product: C=C(Cl)CC(F)Cl
Barrier: 303 ± 2 kJ/mol
Reaction energy: -54 ± 2 kJ/mol

Reactant: FC[C@]1(Cl)C[C@@H]1Cl
Product: C=C(Cl)C(Cl)CF
Barrier: 304 ± 2 kJ/mol
Reaction energy: -35 ± 2 kJ/mol

Reactant: FC[C@]1(Cl)C[C@@H]1Cl
Product: Cl.FCC1=CC1Cl
Barrier: 313 ± 2 kJ/mol
Reaction energy: 149 ± 2 kJ/mol

Reactant: FC[C@]1(Cl)C[C@@H]1Cl
Product: F[C@@]1(Cl)C[C@@H](Cl)C1
Barrier: 337 ± 2 kJ/mol
Reaction energy: -51 ± 2 kJ/mol


Reactant: CC#C[SiH2]Cl
Product: Cl[SiH2]C1=CC1
Barrier: 283 ± 1 kJ/mol
Reaction energy: 112 ± 1 kJ/mol

Reactant: CC#C[SiH2]Cl
Product: CC1=C[SiH]1Cl
Barrier: 323 ± 2 kJ/mol
Reaction energy: 34 ± 1 kJ/mol

Reactant: CC#C[SiH2]Cl
Product: C=C=C=[SiH]Cl.[H][H]
Barrier: 324 ± 1 kJ/mol
Reaction energy: 276 ± 1 kJ/mol

Reactant: CC#C[SiH2]Cl
Product: CC(Cl)=C=[SiH2]
Barrier: 339 ± 2 kJ/mol
Reaction energy: 248 ± 2 kJ/mol

Reactant: CC#C[SiH2]Cl
Product: CC1=C(Cl)[SiH2]1
Barrier: 420 ± 2 kJ/mol
Reaction energy: 189 ± 2 kJ/mol


Reactant: CC[C@H](Cl)N1C[C@@]1(F)P
Product: C=[N+]([C-](F)P)C(Cl)CC
Barrier: 173 ± 3 kJ/mol
Reaction energy: 113 ± 3 kJ/mol

Reactant: CC[C@H](Cl)N1C[C@@]1(F)P
Product: CCC(Cl)NCC(F)=P
Barrier: 196 ± 3 kJ/mol
Reaction energy: -55 ± 3 kJ/mol

Reactant: CC[C@H](Cl)N1C[C@@]1(F)P
Product: CC[C@H](Cl)/N=C/[C@H](F)P
Barrier: 244 ± 9 kJ/mol
Reaction energy: -60 ± 3 kJ/mol

Reactant: CC[C@H](Cl)N1C[C@@]1(F)P
Product: CC[C@H](Cl)/N=C\[C@H](F)P
Barrier: 311 ± 3 kJ/mol
Reaction energy: -39 ± 3 kJ/mol